Addition, calculated (gas phase, no zero-point energy; relative to separate molecules; closed-shell steps only)

barrier, reaction energy in kcal/mol
CBC.CC(Cl)C(=O)O | CB(C)O[C@@H](O)[C@@H](C)Cl | 7.0 ± 0.6 | -42.1 ± 0.6
C#CC(=C)N=O.O=C=C1NS1 | C=C(N=O)C(=C)C(=O)C1=NS1 | 13.9 ± 0.8 | -58.8 ± 0.8
CC(Cl)[Si](C)(C)C.O=[O+][O-] | CC(Cl)(OOO)[Si](C)(C)C | 18.3 ± 2.1 | -48.3 ± 0.7
O=[O+][O-].OCCCCCl | OOOC(O)CCCCl | 18.6 ± 2.1 | -54.6 ± 0.6
C=C(N)/C=N/N.NC1=C(N)OC1 | C[C@@](N)(/C=N/N)[C@@]1(N)COC1=N | 23.5 ± 0.8 | -36.9 ± 0.8
C=[O+][O-].CC(Cl)Cl | OOCCC(Cl)Cl | 25.1 ± 0.5 | -51.2 ± 0.5
Br.ClCCOc1ccccc1 | ClCCOC1(Br)C=CC=CC1 | 28.4 ± 0.8 | +11.8 ± 0.9
Br.ClCCc1cccs1 | ClCC[C-]1CC=C[S+]1Br | 31.6 ± 0.7 | +22.6 ± 0.6
PC#CCCl.S=C1CCC=N1 | P/C=C(\CCl)N1C=CCC1=S | 32.3 ± 0.8 | -40.4 ± 0.8
F[Si@@H]1S[C@@H]1Cl.N#CSC1=CC1 | F[Si@]1(/N=C/SC2=CC2)S[C@@H]1Cl | 35.4 ± 0.8 | -34.4 ± 0.8
C#CC(C)Cl.C=CC(=C)C | C=C(C)C(C)C=C=C(C)Cl | 35.9 ± 0.7 | -25.3 ± 0.7
C=P.N#CCCCCl | PCN=C=CCCCl | 36.9 ± 0.6 | +8.6 ± 0.6
C#[N+][O-].ClCCC1CC1 | O/N=C\[C@@H]1C[C@@H]1CCCl | 39.0 ± 0.6 | -35.5 ± 0.6
CN/N=C(/C)N.COCC=O | CNN(C(C)=N)C(O)COC | 40.8 ± 0.8 | -10.1 ± 0.8
CCS/N=C/O.NBC1=CC1 | CCS/N=C/O[C@@H]1C[C@H]1BN | 48.5 ± 0.8 | -35.6 ± 0.8
C=CO.CC(=O)C(C)Cl | C[C@@H](Cl)[C@@H](C)OCC=O | 49.4 ± 0.6 | -6.7 ± 0.6
C=CC=C.CC(=O)OCCCl | C=CC(C)OC(=C)OCCCl | 49.5 ± 0.8 | +15.1 ± 0.8
C=CCCCCl.F | FCCCCCCl | 50.5 ± 0.5 | -12.6 ± 0.5
C#N.CC(Cl)c1ccncc1 | C[C@@H](Cl)C1=CCN=C[C@H]1C#N | 51.8 ± 0.8 | +5.4 ± 0.8
CC(O)C(=N)Cl.CC1ON=C1Br | C[C@@H](O)/C(Cl)=N/[C@@]1(Br)NO[C@@H]1C | 52.3 ± 0.8 | -12.6 ± 0.8
C=CC(=C)CBr.CC(C)C(O)S | C=C[C@@](C)(CBr)O[C@@H](S)C(C)C | 52.8 ± 0.8 | -10.8 ± 0.8
C=COC(=O)Cl.OC#CCC=S | O=C(Cl)OCCOC#CCC=S | 53.1 ± 0.8 | -16.1 ± 0.8
C1=CCC=C1.COC(C)Cl | C[C@@H](Cl)OC[C@@H]1C=CCC1 | 60.9 ± 0.7 | -21.0 ± 0.7
ClC1CSC1.N/C=C1\CC1Br | [NH3+][CH-][C@@]1([C@@H]2SC[C@H]2Cl)C[C@H]1Br | 71.2 ± 0.8 | +23.0 ± 0.8
C=COC.CCCCCl | CCCC(Cl)CCOC | 92.6 ± 0.7 | -22.6 ± 0.6